Easiest reactions found, calculated (electronic energies, gas phase; reactants and products apart; closed-shell steps only; from a machine-learned potential)

Reactions of CC1(P)CNOCP1Cl
1. CC(=P)CNOCPCl; barrier 45.2 ± 0.7 kcal/mol, energy change 22.6 ± 0.7 kcal/mol
2. C=O.CC1(P)CNP1Cl; barrier 51.6 ± 2.1 kcal/mol, energy change -16.3 ± 0.6 kcal/mol
3. CC1(P)CNOC=P1.Cl; barrier 64.8 ± 0.6 kcal/mol, energy change 31.4 ± 0.6 kcal/mol
4. C[C@]1(P)[C@H](N)OCP1Cl; barrier 74.1 ± 0.6 kcal/mol, energy change -39.4 ± 0.6 kcal/mol
5. C=NOCP(Cl)C(C)P; barrier 99.4 ± 0.6 kcal/mol, energy change 9.0 ± 0.7 kcal/mol

---

Reactions of CON1CC(C(=O)Cl)C1
1. CON1CC(=C=O)C1.Cl; barrier 47.2 ± 0.6 kcal/mol, energy change 34.4 ± 0.6 kcal/mol
2. C=CC(=O)Cl.C=NOC; barrier 50.5 ± 0.6 kcal/mol, energy change 8.7 ± 0.6 kcal/mol
3. CO.O=C(Cl)C1C=NC1; barrier 61.0 ± 0.7 kcal/mol, energy change -12.6 ± 0.6 kcal/mol
4. CO/N=C/C(C)C(=O)Cl; barrier 63.0 ± 2.1 kcal/mol, energy change -18.1 ± 0.6 kcal/mol
5. CON1CC(=O)C(Cl)C1; barrier 71.8 ± 0.6 kcal/mol, energy change -9.6 ± 0.6 kcal/mol

---

Reactions of C#CC1OCC1=C
1. C#CCOC=C=C; barrier 60.4 ± 0.3 kcal/mol, energy change 9.7 ± 0.3 kcal/mol
2. C=C1C=C=COC1; barrier 62.4 ± 0.3 kcal/mol, energy change 1.7 ± 0.3 kcal/mol
3. C=C1COC12C=C2; barrier 65.6 ± 0.3 kcal/mol, energy change 9.1 ± 0.3 kcal/mol
4. C#C[C@]12C[C@H]1CO2; barrier 67.8 ± 0.4 kcal/mol, energy change 7.2 ± 0.3 kcal/mol

---

Reactions of C/C=C(/Cl)CO.C=C1NC1C#N
1. CC[C@](Cl)(CO)CC1=N[C@H]1C#N; barrier 32.1 ± 0.9 kcal/mol, energy change -34.8 ± 0.8 kcal/mol

---

Reactions of C=C1C[C@H](C)[C@@H](N)C1=O
1. C=C1C[C@H](C)[C@H]2N[C@@]12O; barrier 67.6 ± 2.1 kcal/mol, energy change 21.7 ± 0.6 kcal/mol
2. CC(=C=O)CC(C)C=N; barrier 68.0 ± 0.6 kcal/mol, energy change 21.9 ± 0.6 kcal/mol
3. C=CCC(=C)/C(O)=C\N; barrier 72.0 ± 0.6 kcal/mol, energy change 32.3 ± 0.6 kcal/mol
4. C=C(C=O)CC(C)C=N; barrier 78.7 ± 2.1 kcal/mol, energy change 18.9 ± 0.6 kcal/mol
5. CC(=C=O)C/C(C)=C/N; barrier 85.6 ± 2.1 kcal/mol, energy change 21.6 ± 0.6 kcal/mol
6. C[C@H]1C[C@]2(C)N[C@H]1C2=O; barrier 89.8 ± 0.6 kcal/mol, energy change 17.4 ± 0.6 kcal/mol
7. C=C(CCC)C(=O)C=N; barrier 104.2 ± 0.7 kcal/mol, energy change 17.8 ± 0.6 kcal/mol

---

Reactions of CCCC(Cl)(Cl)CC(=O)F
1. CCC/C(Cl)=C/C(=O)F.Cl; barrier 53.4 ± 0.7 kcal/mol, energy change 13.4 ± 0.7 kcal/mol
2. CC/C=C(/Cl)CC(=O)F.Cl; barrier 57.8 ± 0.7 kcal/mol, energy change 14.8 ± 0.7 kcal/mol
3. CCCC(Cl)(Cl)C=C=O.F; barrier 60.5 ± 0.7 kcal/mol, energy change 30.0 ± 0.7 kcal/mol
4. C[C@H]1CC(Cl)(Cl)C[C@@]1(O)F; barrier 80.8 ± 0.7 kcal/mol, energy change -1.5 ± 0.7 kcal/mol
5. CCCC(Cl)(Cl)CF.[C-]#[O+]; barrier 93.8 ± 0.7 kcal/mol, energy change 17.5 ± 0.7 kcal/mol